Computed reactions, easiest found (gas phase, no zero-point energy; products apart)

product, barrier, reaction energy (kcal/mol)

C=C1CCCC1(N)O
C=C1CCCC1=O.N	40.7 ± 0.6	5.3 ± 0.6  (loss of ammonia)
C=C1CCCC1=N.O	52.9 ± 0.6	10.2 ± 0.6  (loss of water)
C=C1CCC=C1N.O	54.5 ± 0.6	9.2 ± 0.6  (loss of water)
C[C@@]12CCC[C@]1(O)N2	74.7 ± 0.6	7.4 ± 0.6
C=CC(N)(O)C(=C)C	85.6 ± 2.1	17.8 ± 0.6
C=CCCCC(=N)O	87.6 ± 0.6	2.3 ± 0.6

---

C/N=C(\Br)CC(CCl)C(C)=O
C/[NH+]=C(\Br)C/C(CCl)=C(/C)[O-]	39.2 ± 0.8	38.3 ± 0.8  ([1,4] hydrogen shift)
CN[C@@]1(Br)C[C@H](C(C)=O)[C@@H]1Cl	82.2 ± 2.1	13.2 ± 0.8
C/N=C(Br)/C=C/CCl.CC=O	85.2 ± 0.8	30.2 ± 0.8  (loss of acetaldehyde)
C.C/N=C(\Br)CC(=C=O)CCl	91.2 ± 0.8	28.6 ± 0.8  (loss of methane)
C/N=C(\Br)CCCCl.C=C=O	91.6 ± 0.8	29.6 ± 0.8  (loss of ketene)

---

CC1(/N=C\N)CO1
C/C(CO)=N/C=N	14.5 ± 0.5	-7.6 ± 0.5